Calculated barriers for different R in [R]CNOC(C)=O (loss of acetic acid) (electronic energies, gas phase; products apart; closed-shell steps only; lowest routes found; machine-learned potential)

R = tert-butyl: CC(=O)ONCC(C)(C)C → CC(=O)O.CC(C)(C)C=N

| R | barrier (kJ/mol) | reaction energy (kJ/mol) |
|---|---|---|
| trimethylsilyl | 152 ± 3 | -79 ± 3 |
| formyl | 155 ± 2 | -97 ± 2 |
| dihydroxyboryl | 160 ± 3 | -92 ± 3 |
| carboxy | 161 ± 3 | -91 ± 3 |
| silyl | 162 ± 2 | -80 ± 2 |
| acetyl | 166 ± 3 | -97 ± 3 |
| methylsulfinyl | 170 ± 3 | -103 ± 3 |
| carbamoyl | 170 ± 3 | -96 ± 3 |
| dimethylphosphino | 170 ± 3 | -93 ± 3 |
| methylsulfonyl | 171 ± 3 | -84 ± 3 |
| cyano | 172 ± 2 | -91 ± 2 |
| ethynyl | 173 ± 2 | -103 ± 2 |
| isopropenyl | 174 ± 3 | -116 ± 3 |
| 4-(trifluoromethyl)phenyl | 175 ± 5 | -110 ± 5 |
| methoxy | 177 ± 2 | -153 ± 2 |
| 2-thienyl | 178 ± 3 | -109 ± 3 |
| cyclopropyl | 179 ± 3 | -104 ± 3 |
| tert-butyl | 179 ± 3 | -101 ± 3 |
| 4-chlorophenyl | 179 ± 4 | -109 ± 4 |
| allyl | 179 ± 3 | -99 ± 3 |
| 4-methylphenyl | 181 ± 4 | -110 ± 4 |
| ethyl | 181 ± 2 | -100 ± 2 |
| propynyl | 181 ± 3 | -102 ± 3 |
| trifluoromethyl | 181 ± 3 | -80 ± 3 |
| isopropyl | 181 ± 3 | -100 ± 3 |
| benzyl | 181 ± 4 | -98 ± 4 |
| difluoromethyl | 182 ± 3 | -88 ± 3 |
| methyl | 182 ± 2 | -100 ± 2 |
| cyanomethyl | 182 ± 3 | -90 ± 3 |
| fluoromethyl | 182 ± 2 | -94 ± 2 |
| H | 183 ± 2 | -82 ± 2 |
| vinyl | 183 ± 2 | -112 ± 2 |
| 4-aminophenyl | 183 ± 4 | -114 ± 4 |
| 2-furyl | 183 ± 3 | -106 ± 3 |
| aminomethyl | 184 ± 2 | -99 ± 2 |
| propargyl | 184 ± 3 | -98 ± 3 |
| hydroxymethyl | 184 ± 2 | -102 ± 2 |
| amino | 184 ± 2 | -139 ± 2 |
| methylthio | 185 ± 2 | -111 ± 2 |
| methoxymethyl | 185 ± 3 | -93 ± 3 |
| 2-hydroxyethyl | 185 ± 3 | -104 ± 3 |
| chloromethyl | 186 ± 2 | -94 ± 2 |
| 4-cyanophenyl | 186 ± 4 | -108 ± 4 |
| mercapto | 187 ± 2 | -105 ± 2 |
| oxiranyl | 187 ± 3 | -97 ± 3 |
| carboxymethyl | 187 ± 3 | -98 ± 3 |
| 2-oxopropyl | 189 ± 3 | -95 ± 3 |
| bromo | 190 ± 2 | -96 ± 2 |
| acetoxy | 190 ± 3 | -113 ± 3 |
| chloro | 191 ± 2 | -101 ± 2 |
| hydroxy | 191 ± 2 | -141 ± 2 |
| acetamido | 194 ± 3 | -124 ± 3 |
| fluoro | 195 ± 2 | -114 ± 2 |
| trifluoromethoxy | 197 ± 3 | -107 ± 3 |
| phenoxy | 201 ± 4 | -131 ± 4 |